Addition, calculated (gas phase, electronic energies; relative to separate molecules; closed-shell steps only; from a machine-learned potential)

(reaction energy, barrier; kJ/mol)
- C=CC(S)C=S.NC(O)C[SiH3] → C=C[C@@H](S)CS[SiH2]C[C@@H](N)O: -189 ± 3, 93 ± 3
- C=C1PC1O.CC(Br)/C=C\F → C/C(Br)=C\[C@@H](F)[C@@]1(C)P[C@@H]1O: -154 ± 3, 144 ± 3
- C=C(O)/N=C/P.CNOC=O → C/C(O)=N\C(P)CNOC=O: -149 ± 3, 191 ± 3
- C/C(N)=C(/C)S.S=NCCl → C[C@@H](S)[C@@](C)(N)S/N=C\Cl: -178 ± 3, 61 ± 3
- C=C=CNCN.CC1N=NCN1 → C=CC(NCN)N1CNC(C)=N1: -147 ± 4, 131 ± 4
- CC1CC(=S)C1.NOC/C=C\S → C[C@H]1C[C@H](S[C@@H](C=S)CON)C1: -79 ± 4, 76 ± 4
- CC#CSCC.CC(O)(P)CN → CCS[C][C@@H](C)P[C@](C)(O)CN: 22 ± 4, 180 ± 9
- C=CC(S)C=S.NC(O)C[SiH3] → C=C[C@@H](S)[C@@H](S)O[C@H](N)C[SiH3]: -65 ± 3, 101 ± 3
- NSC1=NCC1.S=C1ON2CC12 → NS[C@@]1([C@@]2(S)ON3C[C@@H]32)CC=N1: -25 ± 4, 190 ± 4
- COC(=S)CBr.ClC(Br)C1CC1 → CO[C@@](S)(CBr)[C@](Cl)(Br)C1CC1: -5 ± 4, 307 ± 4
- C=C(O)COC.N=C(S)CON → COCC(C)(O)NOCC(=N)S: -93 ± 4, 214 ± 4
- C=CC(C)F.O=NC1=NNN1 → C/C(F)=C/CONC1=NNN1: -106 ± 9, 117 ± 9
- CC#CC=C=N.N=C(Cl)OCBr → C=C=C(C=C=N)C(N)(Cl)OCBr: -52 ± 4, 177 ± 4
- CN(N)O.N#CC=C=CN → N=C=C/C(=C\N)CN(N)O: -67 ± 3, 327 ± 3
- C/C(S)=C(\N)O.CC(=N)/N=C\O → C=C(S)[C@@](N)(O)[C@](C)(N)/N=C\O: -22 ± 4, 173 ± 4
- C/C=C(\N)OP.C=CSCBr → C/C=C(\N)OPCCSCBr: -120 ± 3, 100 ± 3
- CC(Cl)c1ncco1.COC(C)(O)S → C[C@@H](Cl)[C@H]1N=C[C@H](CO[C@](C)(O)S)O1: -22 ± 4, 296 ± 4
- C#CC1=CCC1.C=C1OC1F → C#C[C@@]1(C[C@@H]2O[C@@H]2F)C=CC1: -125 ± 3, 160 ± 3
- C=NC(C)CN.C=NC1=C(C)C1 → C=N[C@@H](CN)C[C@@]1(C)C/C1=N/C: -145 ± 4, 249 ± 9
- CC1C=C1P.CC1OC=C1O → C[C@@H]1[C@H](P)[C@H]1[C@@H]1O[C@@H](C)C1=O: -289 ± 3, 44 ± 3
- C#COC(C)C.[BH2-]1C[SiH2]C=[O+]1 → C=C(OC(C)C)C1OBC[SiH2]1: -392 ± 3, 45 ± 3
- C=C(C)P(C)F.FOC1CC=N1 → C[C@@H](C[C@H]1CC(OF)=N1)P(C)F: -126 ± 4, 126 ± 4
- SC#CCOCl.S[C-]1C2O[S+]12 → S[C]C(COCl)S[C-]1C2O[S+]12: 23 ± 3, 117 ± 9
- CC#CSCC.CC(O)(P)CN → CCS[C][C@@H](C)O[C@](C)(P)CN: 85 ± 4, 246 ± 4
- C=C1O[SiH2]1.N=NC(O)CS → CC1(N/N=C(\O)CS)O[SiH2]1: -171 ± 3, 157 ± 3